Isomers, calculated energies in eV (gas phase, no zero-point energy; best shapes found; ±0.013 eV)

| isomer | energy |
|---|---|
| Cc1coc(=O)o1 | 0.00 |
| C=C1COC(=O)O1 | 0.18 |
| O=C1OC=CCO1 | 0.45 |
| O=C1O[C@H]2C[C@H]2O1 | 0.78 |
| O=C(O)OC1C=C1 | 1.76 |